Calculated reaction energies (electronic energies, gas phase; products apart; ±0.8 kcal/mol)

From N#COC[C@@H](CO)[C@H](Cl)CCl

| product | reaction energy (kcal/mol) | kind |
|---|---|---|
| C=C(CO)C(Cl)CCl.N=C=O | -7.5 | loss of isocyanic acid |
| Cl.N#COCC(/C=C/Cl)CO | +20.0 | loss of hydrogen chloride |
| C=C(COC#N)C(Cl)CCl.O | +13.9 | loss of water |
| N=C1OC[C@H]([C@H](Cl)CCl)[C@@H]1O | -19.8 |  |
| N=C1OC[C@@]1(CO)[C@H](Cl)CCl | -1.8 |  |
| C#N.C=O.O/C=C\C(Cl)CCl | +29.1 |  |
| C=O.N#COCCC(Cl)CCl | +20.5 | loss of formaldehyde |